Loss of methane, calculated (gas phase, electronic energies; products apart; closed-shell steps only)

(barrier, reaction energy; kcal/mol)
CCC(C)(CCCl)NS → C.CC/C(CCCl)=N\S: 97.7 ± 0.6, +9.0 ± 0.6
CN(C)C(C)(C)NO → C.C/C(=N\O)N(C)C: 82.2 ± 0.6, +0.6 ± 0.6
C[C@@H](N)[C@H](C#N)/C(F)=C/O → C.N#CC(=C\N)/C(F)=C/O: 98.5 ± 0.7, +7.3 ± 0.7
CC(O)C(C)(C)CC=O → C.CC(C)(C=O)CC=O: 89.4 ± 0.4, +10.4 ± 0.4
C=CC(C)(O)N(C)C → C.C=CC(=O)N(C)C: 73.7 ± 0.6, -6.8 ± 0.6
CO/C=N/CC(C)(C)N → C.CO/C=N/CC(C)=N: 103.4 ± 2.1, +15.8 ± 0.6
CC/C(NC)=C(\N)F → C.C=C(NC)C(=N)F: 70.7 ± 0.6, +7.6 ± 0.6
C/C=C(/N)C(C)(O)O → C.C/C=C(/N)C(=O)O: 79.6 ± 0.6, -4.5 ± 0.6
C=CC(F)(F)OC(C)OC → C.C=CC(F)(F)OC(C)=O: 109.6 ± 0.7, -11.2 ± 0.7
CS/C=C(\O)C(C)(N)CN → C.CC(N)(CN)C(=O)C=S: 61.3 ± 0.7, +15.1 ± 0.7